Loss of ketene: 12 computed examples (gas phase, electronic energies; products apart; closed-shell steps only; machine-learned potential)

(barrier, reaction energy; kcal/mol)
CC(=O)C/C=C/C(=O)O → C=C=O.C=CCC(=O)O: 67.4 ± 0.4, 30.4 ± 0.4
C#COC1CON1 → C1=NOC1.C=C=O: 16.7 ± 0.5, -26.3 ± 0.5
C=C(O)C(C)(C)CCN → C=C=O.CC(C)CCN: 91.8 ± 0.6, 17.6 ± 0.6
O=C=CC(=O)CO → C=C=O.O=C=CO: 74.3 ± 0.3, 47.5 ± 0.3
CC1(C)CSC(=O)C1 → C=C=O.CC1(C)CS1: 89.3 ± 2.1, 49.1 ± 0.6
CC(=O)CS(=O)(=O)O → C=C=O.C=S(=O)(O)O: 77.2 ± 0.6, 77.1 ± 0.6
C=C(O)[C@@](C)(F)[C@H](C)CO → C=C=O.C[C@H](F)[C@H](C)CO: 95.4 ± 0.7, 16.0 ± 0.7
CC(=O)N/C=C/C(=O)O → C=C=O.N=CCC(=O)O: 80.9 ± 0.6, 41.9 ± 0.6
CCC(CC)NC(C)=O → C=C=O.CCC(N)CC: 76.5 ± 0.6, 43.5 ± 0.6
CC(=O)OC#CC1=CC1 → C=C=O.O=C=CC1=CC1: 41.1 ± 0.4, 1.2 ± 0.4
C#COC1CON1 → C1=CON1.C=C=O: 29.8 ± 0.5, -14.0 ± 0.5
CC(=O)O/C=C/C(=O)O → C=C=O.O=CCC(=O)O: 61.2 ± 0.4, 32.4 ± 0.4